Isomers by computed energy, kJ/mol (electronic energies, gas phase; best shapes found; from a machine-learned potential)

CCC1([SiH3])CB(C)CO1 < CBC(O)C/C([SiH3])=C\C < CB[C@@H]1C[C@]([SiH3])(CC)O1 < CBC(O)CC(=[SiH2])CC
0, 72 ± 3, 109 ± 3, 149 ± 3

C/N=C/[C@@H](C=N)[C@H](C)C(C)=N < C=NC[C@@H](C=N)[C@H](C)C(C)=N < C=N[C@@H]1[C@@H](N)[C@H]1[C@H](C)C(C)=N
0, 11 ± 3, 46 ± 3

O[C@@H]1C=C[C@H](F)[C@H]1F < F[C@H]1[C@H]2CC[C@]1(F)O2 < C=C[C@H](F)[C@@H](F)C=O < F[C@@H]1[C@@H]2C[C@H]1O[C@@H]2F < F[C@@H]1[C@@H](F)[C@H]2C[C@@H]1O2
0, 40 ± 2, 54 ± 2, 65 ± 2, 82 ± 2

C=C1C=C[C@@]2(CO2)C[C@@H]1C < C[C@H]1CC2=CO[C@@H]3[C@H]2[C@@]31C < C=C1[C@@H](C)CC2=C[C@H]1OC2
0, 109 ± 9, 288 ± 9

BOC(C)(OC)C(C)(C)C=O < COC[C@@]1(C)BO[C@@]1(C)OC < BOC(C)(OC)/C(C)=C/OC
0, 50 ± 3, 75 ± 3

CC(=O)CNCCl < C=C(O)CNCCl < C/C(O)=C\NCCl
0, 47 ± 2, 48 ± 2